Calculated relative energies of isomers, eV (gas phase, electronic energies; best shapes found; machine-learned potential)

C=CC1=C2COC(=O)N2CC1 < O=C1OC23CCC=C2N1CC3 < C=CC12CCN(C1=C)C(=O)O2 < C#CN1CC/C(=C/C)OC1=O < C#CC1(C=C)CCN=C(O)O1
0.00, 0.67 ± 0.03, 1.06 ± 0.03, 1.64 ± 0.03, 1.96 ± 0.03

CC[SiH2][C@H]1CBC[C@@H]1C < C/C=C/BCC[SiH2]CC < CCCB/C=C\[SiH2]CC < BCC([SiH2]CC)C(=C)C < B=C[C@H](C)[C@H](C)[SiH2]CC
0.00, 0.50 ± 0.03, 0.68 ± 0.03, 1.13 ± 0.03, 1.88 ± 0.03

C=CC1NSC1=O < C=CC(=C=O)NS < C=C[C@H]1N2S[C@]12O
0.00, 0.69 ± 0.02, 1.60 ± 0.02

CN(C)C1=C[C@H]2CC[C@@H]1C2 < C=CC1CC=C(N(C)C)C1 < CN(C)[C@@]12C=CCC[C@@H]1C2
0.00, 0.37 ± 0.03, 0.58 ± 0.03

O=CCC(O)c1ccc(F)cc1 < O=C1C[C@H](O)C2=CCC(F)=C[C@@H]12 < C=COC(O)c1ccc(F)cc1 < O[C@H]1C=CO[C@H]2CC(F)=CC=C12 < O[C@H]1C[C@H]2O[C@H]3C=C1[C@@H]2C=C3F
0.00, 0.56 ± 0.04, 0.58 ± 0.04, 1.27 ± 0.04, 2.29 ± 0.04

C/N=C(/C)NCC=C=O < CN1[C@H]2C(=O)CN[C@]21C < CN1OC2=CC1(C)NC2
0.00, 0.07 ± 0.03, 4.43 ± 0.03

O=CCC(O)B(O)O < OB1O[C@H](O)C[C@H]1O < O/C=C/C(O)B(O)O < OB(O)[C@H]1C[C@@H](O)O1
0.00, 0.14 ± 0.02, 0.41 ± 0.02, 0.49 ± 0.02

CC#CC1NNC=CS1 < CC1=C=CNNC1C=S < CC1=C=CN=[NH+]C1C[S-]
0.00, 0.97 ± 0.03, 1.74 ± 0.09

CSNCOC(C)=O < CC(O)(CS)OC=N < CC1(O)CSNCO1 < CC(=O)CSNCO < C=NSCC(C)(O)O < C/C(O)=C/SNCO < [CH2-][SH+]NCOC(C)=O
0.00, 0.14 ± 0.02, 0.22 ± 0.02, 0.41 ± 0.02, 0.61 ± 0.02, 0.74 ± 0.03, 2.20 ± 0.02

C=NC/C(=C\C)C(=N)O < C=NCC(=C=O)C(C)N < C=NCC1=C(O)NC1C
0.00, 0.50 ± 0.03, 0.97 ± 0.03